[1,3] hydrogen shift: 6 computed examples (gas phase, no zero-point energy; closed-shell steps only; machine-learned potential)

reaction energy, barrier in kcal/mol
CSCC(=S)NS | CS/C=C(/S)NS | 14.9 ± 0.5 | 57.7 ± 0.5
CC1=C(/C=C/O)CCC1 | CC1=C(CC=O)CCC1 | -3.6 ± 0.4 | 62.5 ± 0.4
CC(=O)Cc1cncs1 | C=C(O)Cc1cncs1 | 11.0 ± 0.6 | 69.8 ± 0.6
C[C@@H]1OC[C@H](C=N)C1(C)C | CC1OC/C(=C/N)C1(C)C | 1.9 ± 0.7 | 69.9 ± 0.7
C=C/C(C)=C\C(C)=O | C=CC(C)=C=C(C)O | 24.7 ± 0.3 | 73.0 ± 0.3
O=Cc1cncs1 | O=C=C1CN=CS1 | 25.5 ± 0.5 | 89.9 ± 0.5